Lowest calculated barriers found (gas phase, electronic energies; reactants and products apart; closed-shell steps only)

Reactant: C=C1C=CB1OC
Product: C#CC(=C)BOC
Barrier: 408 ± 2 kJ/mol
Reaction energy: 53 ± 2 kJ/mol


Reactant: C/C=C(NC)/C(F)=N/O
Product: C/C=C(/C#[N+][O-])NC.F
Barrier: 198 ± 3 kJ/mol
Reaction energy: 97 ± 3 kJ/mol

Reactant: C/C=C(NC)/C(F)=N/O
Product: C/C=C(NC)/C(F)=[NH+]/[O-]
Barrier: 261 ± 3 kJ/mol
Reaction energy: 62 ± 3 kJ/mol

Reactant: C/C=C(NC)/C(F)=N/O
Product: C=C/C(NC)=C(/F)NO
Barrier: 320 ± 3 kJ/mol
Reaction energy: 72 ± 3 kJ/mol

Reactant: C/C=C(NC)/C(F)=N/O
Product: CC/C(NC)=C(\F)N=O
Barrier: 323 ± 3 kJ/mol
Reaction energy: 51 ± 3 kJ/mol

Reactant: C/C=C(NC)/C(F)=N/O
Product: CC/C(NC)=C(/F)N=O
Barrier: 359 ± 3 kJ/mol
Reaction energy: 48 ± 3 kJ/mol

Reactant: C/C=C(NC)/C(F)=N/O
Product: CC=C=NC.F.[C-]#[N+]O
Barrier: 388 ± 3 kJ/mol
Reaction energy: 292 ± 3 kJ/mol


Reactant: CS/C=C(\C)N(C)C(C)N
Product: C/N=C(/C)CSC.CC=N
Barrier: 195 ± 3 kJ/mol
Reaction energy: 58 ± 3 kJ/mol

Reactant: CS/C=C(\C)N(C)C(C)N
Product: CC=N.CN/C(C)=C/SC
Barrier: 254 ± 3 kJ/mol
Reaction energy: 60 ± 3 kJ/mol

Reactant: CS/C=C(\C)N(C)C(C)N
Product: CS[C@@H]1N[C@H](C)N(C)[C@H]1C
Barrier: 344 ± 3 kJ/mol
Reaction energy: -32 ± 3 kJ/mol


Reactant: CCC1(CC)NC(N)N1C
Product: C/N=C\N.CCC(=N)CC
Barrier: 199 ± 3 kJ/mol
Reaction energy: 5 ± 3 kJ/mol

Reactant: CCC1(CC)NC(N)N1C
Product: CCC(CC)(NC)NC=N
Barrier: 219 ± 3 kJ/mol
Reaction energy: -46 ± 3 kJ/mol

Reactant: CCC1(CC)NC(N)N1C
Product: CCC1(CC)N=CN1C.N
Barrier: 272 ± 3 kJ/mol
Reaction energy: 58 ± 3 kJ/mol


Reactant: C=C(P)C1(Br)CCSS1
Product: Br.C=C(P)C1=CCSS1
Barrier: 136 ± 3 kJ/mol
Reaction energy: 66 ± 3 kJ/mol

Reactant: C=C(P)C1(Br)CCSS1
Product: CC(=P)C1(Br)CCSS1
Barrier: 275 ± 3 kJ/mol
Reaction energy: -13 ± 3 kJ/mol

Reactant: C=C(P)C1(Br)CCSS1
Product: C=CC(Br)(SS)C(=C)P
Barrier: 304 ± 9 kJ/mol
Reaction energy: 78 ± 3 kJ/mol

Reactant: C=C(P)C1(Br)CCSS1
Product: C=C(P)C(S)(Br)CC=S
Barrier: 325 ± 9 kJ/mol
Reaction energy: 90 ± 3 kJ/mol


Reactant: O=[N+]([O-])[C@@H]1C=CC([C@@H]2CO2)=[NH+]1
Product: O=NO[C@H]1C=C[NH+]=C1[C@@H]1CO1
Barrier: 177 ± 4 kJ/mol
Reaction energy: -3 ± 3 kJ/mol

Reactant: O=[N+]([O-])[C@@H]1C=CC([C@@H]2CO2)=[NH+]1
Product: O=[N+]([O-])C1C=C/C(=C2\C[OH+]2)N1
Barrier: 276 ± 3 kJ/mol
Reaction energy: 170 ± 3 kJ/mol

Reactant: O=[N+]([O-])[C@@H]1C=CC([C@@H]2CO2)=[NH+]1
Product: O=CCC1=[NH+]C([N+](=O)[O-])C=C1
Barrier: 286 ± 10 kJ/mol
Reaction energy: -102 ± 3 kJ/mol


Reactant: F[C@@]1([C@@H]2CS2)SCC1=S
Product: F/C(C(=S)CS)=C1/CS1
Barrier: 218 ± 9 kJ/mol
Reaction energy: 37 ± 3 kJ/mol

Reactant: F[C@@]1([C@@H]2CS2)SCC1=S
Product: F[C@H](C(=S)C=S)[C@@H]1CS1
Barrier: 297 ± 3 kJ/mol
Reaction energy: 22 ± 3 kJ/mol


Reactant: CCC1CN=C=NN1
Product: C=NC#N.CCC=N
Barrier: 64 ± 2 kJ/mol
Reaction energy: -122 ± 2 kJ/mol

Reactant: CCC1CN=C=NN1
Product: C=CCC.N#CN=N
Barrier: 137 ± 2 kJ/mol
Reaction energy: -3 ± 2 kJ/mol

Reactant: CCC1CN=C=NN1
Product: CCC(=N)CNC#N
Barrier: 181 ± 2 kJ/mol
Reaction energy: -245 ± 2 kJ/mol


Reactant: CC1=C(C)C(F)CCC1
Product: CC1=CCCC=C1C.F
Barrier: 243 ± 3 kJ/mol
Reaction energy: 52 ± 3 kJ/mol

Reactant: CC1=C(C)C(F)CCC1
Product: C=CC/C(C)=C(/C)CF
Barrier: 404 ± 9 kJ/mol
Reaction energy: 114 ± 3 kJ/mol


Reactant: CC1NC=C1N.C[C@@H]1C(=O)[C@H]1Br
Product: C[C@@H]1N[C@@H]([C@]2([O-])[C@@H](C)[C@@H]2Br)C1=[NH2+]
Barrier: 2 ± 4 kJ/mol
Reaction energy: -20 ± 4 kJ/mol


Reactant: C[BH2-][SH+]C
Product: CBSC.[H][H]
Barrier: 88 ± 1 kJ/mol
Reaction energy: -26 ± 1 kJ/mol

Reactant: C[BH2-][SH+]C
Product: C.CBS
Barrier: 284 ± 1 kJ/mol
Reaction energy: -100 ± 1 kJ/mol

Reactant: C[BH2-][SH+]C
Product: C=[S+][BH2-]C.[H][H]
Barrier: 302 ± 1 kJ/mol
Reaction energy: 163 ± 1 kJ/mol

Reactant: C[BH2-][SH+]C
Product: B[SH+][CH2-].C
Barrier: 327 ± 1 kJ/mol
Reaction energy: 277 ± 1 kJ/mol


Reactant: O=C/N=C1\CN1F
Product: F/N=C1/COC=N1
Barrier: 75 ± 2 kJ/mol
Reaction energy: -171 ± 2 kJ/mol

Reactant: O=C/N=C1\CN1F
Product: C=N/C(F)=N\C=O
Barrier: 94 ± 2 kJ/mol
Reaction energy: -312 ± 2 kJ/mol

Reactant: O=C/N=C1\CN1F
Product: C/C(N=C=O)=N/F
Barrier: 124 ± 2 kJ/mol
Reaction energy: -249 ± 2 kJ/mol

Reactant: O=C/N=C1\CN1F
Product: O/C=N\C1=CN1F
Barrier: 187 ± 2 kJ/mol
Reaction energy: 51 ± 2 kJ/mol

Reactant: O=C/N=C1\CN1F
Product: F.O=C/N=C1C=N\1
Barrier: 213 ± 2 kJ/mol
Reaction energy: -136 ± 2 kJ/mol